Calculated barriers for different R in [R]C=CO with formonitrile oxide (addition) (gas phase, electronic energies; relative to separate molecules; lowest routes found; machine-learned potential, ±3 kJ/mol)

R = mercapto: C#[N+][O-].O/C=C/S → O/N=C\O/C=C/S

R,barrier / kJ/mol,reaction energy / kJ/mol
allyl,121,-101
propargyl,122,-101
mercapto,124,-98
dimethylphosphino,124,-98
cyano,126,-97
silyl,127,-97
difluoromethyl,132,-97